[1,2] hydrogen shift: 10 computed examples (electronic energies, gas phase; closed-shell steps only; machine-learned potential)

(reaction energy, barrier; kcal/mol)
- C/C=C(/C=N\C)C(=O)ON → C/C=C(/[C]NC)C(=O)ON: 23.9 ± 0.7, 77.9 ± 0.7
- C/N=C1\O[SiH2]C(C)N1S → C/N=C1\O[SiH2]C(C)[NH+]1[S-]: 15.2 ± 0.6, 46.1 ± 0.6
- CC1=[S+][BH-]1C(C)O → C[C@H]1SB1[C@H](C)O: -17.4 ± 0.5, 32.4 ± 0.5
- CN1C=NCN1C → CN1[C]NCN1C: 20.8 ± 0.5, 69.4 ± 0.5
- CC(=C=O)/C(C=O)=N/O → CC(=C=O)/C(C=O)=[NH+]/[O-]: 9.2 ± 0.6, 55.7 ± 0.6
- CC/C(=C(\C)O)C(C)(C)SO → CC/C(=C(\C)O)C(C)(C)[SH]=O: 13.3 ± 0.8, 61.3 ± 0.8
- [BH3-]N=[N+]=NC → BN/N=N/C: -48.5 ± 0.3, 15.6 ± 0.3
- CC(C)C/C=N\N → CC(C)C/C=[NH+]\[NH-]: 20.3 ± 0.5, 68.1 ± 0.5
- FCC1C[SiH2]C=N1 → FCC1C[SiH2][C]N1: 34.6 ± 0.5, 79.2 ± 0.5
- C=C1NN1C(C)=O → C=C1[N-][NH+]1C(C)=O: 15.0 ± 0.5, 47.7 ± 0.5